[1,2] shift of a group, calculated barrier (gas phase, electronic energies; closed-shell steps only; ±0.6 kcal/mol)

(barrier; kcal/mol)
C/C=C/C(=N/C)SCC | C/C=C/[C]N(C)SCC | 66.3
CB(N)C1(N)NN=C1C(N)=O | C[B-]1(N)[NH+]=NC(C(N)=O)=C1N | 9.7
C=C(O)C(C)(N=O)[SiH2]C | C=C(O)/C(C)=[N+](\[O-])[SiH2]C | 12.3
OCPC(F)F | C=[PH](O)C(F)F | 67.9